Isomers, calculated energies in kcal/mol (electronic energies, gas phase; best shapes found; ±0.5 kcal/mol)

isomer,energy
N#CP1NCCS1,0.0
C=NP(C#N)SC,18.7
C/C=[NH+]\P([S-])C#N,20.5
C1CSC2=NP2N1,36.0
N=C=PSCC=N,41.9
N=C=PNCC=S,56.0

isomer,energy
CC1OCC=C(N)C1=O,0.0
CC1OCCC(=N)C1=O,4.1
C=CC(=O)/C(N)=C\CO,18.3
C=C[C@]1(N)O[C@@H](C)C1=O,21.5
C[C@H]1OC[C@H]2C(=N)[C@@]12O,38.7
C[C@H]1OCC=C2N[C@]21O,59.2

isomer,energy
C=CC1=CCSC1=O,0.0
O=C1SCC2CC=C12,25.0
C=C1CC=C1C(=O)S,32.9
OC1=C2C=CC2CS1,47.1
O=C=C1C=CC1CS,47.7

isomer,energy
CC(F)(Cl)C=S,0.0
C[C@]1(Cl)S[C@@H]1F,1.3
C[C@]1(F)S[C@H]1Cl,1.6
C/C(F)=C\SCl,2.0
FC(C=S)CCl,4.4